Computed reactions and their energies (gas phase, electronic energies; reactants and products apart; ±0.5 kcal/mol)

reaction, reaction energy (kcal/mol)
COC(=O)C1(O)C=CC1>>C=C/C=C(/O)C(=O)OC,-14
COC(=O)C1(O)C=CC1>>C=C/C=C(\O)C(=O)OC,-18
COC(=O)C1(O)C=CC1>>CO[C@@]1(O)O[C@@]12C=CC2,33
COC(=O)C1(O)C=CC1>>CO.O=C1C=CC1.[C-]#[O+],27
COC(=O)C1(O)C=CC1>>CO[C@@]1(O)[C@@H]2C=C[C@@]21O,50
COC(=O)C1(O)C=CC1>>C=CCC(=O)C(=O)OC,-13
COC(=O)C1(O)C=CC1>>COC(=O)[C@@]12CC[C@@H]1O2,12
COC(=O)C1(O)C=CC1>>C/C=C\C(=O)C(=O)OC,-15
C=NC/C(=C/OC)C(O)=C=O>>C=NCC1=COC(=O)C1(C)O,-46
C=NC/C(=C/OC)C(O)=C=O>>C#N.C=C(COC)C(O)=C=O,5
CCC1C(=S)[O+]1[BH2-]C1=NCSC1>>CCC1[S+]=C1O[BH2-]C1=NCSC1,-25
CC(=O)N/C(C#CF)=C(/N)O>>CC(=O)NC(=C=CF)C(=N)O,-15
CC(=O)N/C(C#CF)=C(/N)O>>C/C(O)=N/C(=C=CF)C(N)=O,-18
CC(=O)N/C(C#CF)=C(/N)O>>CC(=O)N/C(C#CF)=C(/[NH3+])[O-],28
CC(=O)N/C(C#CF)=C(/N)O>>CC(=O)C(F)=C=C(N)C(N)=O,-24
CCNONC>>CC[NH+]([O-])NC,-5
C=C(O)BOC.CC1=C2CC12Br>>COB[C@@]1(O)C[C@@]12CC(Br)=C2C,-55